Computed reactions, easiest found (gas phase, no zero-point energy; reactants and products apart; closed-shell steps only; from a machine-learned potential)

Reactant: CC(C)=NCN.O=COC#CF
Product: C=C(C)N(CN)C(O)OC#CF
Barrier: 25 ± 1 kcal/mol
Reaction energy: -5 ± 1 kcal/mol

Reactant: CC(C)=NCN.O=COC#CF
Product: CC(C)(/N=C/N)/C(=C/F)OC=O
Barrier: 27 ± 1 kcal/mol
Reaction energy: -76 ± 1 kcal/mol

Reactant: C[C@]1(O)CO[C@@H](SN)[SiH2]1
Product: C[C@H]1CO[C@@H](SN)[Si@H]1O
Barrier: 54 ± 1 kcal/mol
Reaction energy: -45 ± 1 kcal/mol

Reactant: C[C@]1(O)CO[C@@H](SN)[SiH2]1
Product: CC1(O)COC(=S)[SiH2]1.N
Barrier: 55 ± 1 kcal/mol
Reaction energy: -1 ± 1 kcal/mol

Reactant: C[C@]1(O)CO[C@@H](SN)[SiH2]1
Product: CC1=[SiH]C(SN)OC1.O
Barrier: 64 ± 1 kcal/mol
Reaction energy: 33 ± 1 kcal/mol

Reactant: C=C(F)/C(O)=C\OC
Product: C=[O+][CH-]/C(O)=C(\C)F
Barrier: 46 ± 1 kcal/mol
Reaction energy: 41 ± 1 kcal/mol

Reactant: C=C(F)/C(O)=C\OC
Product: CC/C(F)=C(/O)C=O
Barrier: 51 ± 2 kcal/mol
Reaction energy: -24 ± 1 kcal/mol

Reactant: C=C(F)/C(O)=C\OC
Product: C=C(F)C(=O)COC
Barrier: 60 ± 1 kcal/mol
Reaction energy: -8 ± 1 kcal/mol

Reactant: CCOC(C)C#CCl
Product: CC=C=CCl.CC=O
Barrier: 46 ± 1 kcal/mol
Reaction energy: -1 ± 1 kcal/mol

Reactant: CCOC(C)C#CCl
Product: CC=C=C(Cl)OCC
Barrier: 61 ± 1 kcal/mol
Reaction energy: -7 ± 1 kcal/mol

Reactant: CCOC(C)C#CCl
Product: C=CC#CCl.CCO
Barrier: 70 ± 1 kcal/mol
Reaction energy: 16 ± 1 kcal/mol

Reactant: CCOC(C)C#CCl
Product: C=C.CC(O)C#CCl
Barrier: 72 ± 1 kcal/mol
Reaction energy: 19 ± 1 kcal/mol

Reactant: C=CC(O)PO.COC(C)=S
Product: C=C[C@H](O[C@](C)(S)OC)PO
Barrier: 36 ± 1 kcal/mol
Reaction energy: 0 ± 1 kcal/mol

Reactant: C=CC(O)PO.COC(C)=S
Product: C=CC(O)POC(C)=S.CO
Barrier: 51 ± 1 kcal/mol
Reaction energy: 9 ± 1 kcal/mol

Reactant: C=CC(O)PO.COC(C)=S
Product: C=C[C@H](O)P(O)[C@](C)(S)OC
Barrier: 58 ± 1 kcal/mol
Reaction energy: -10 ± 1 kcal/mol

Reactant: C=CC(O)PO.COC(C)=S
Product: C=C[C@H](OS[C@H](C)OC)PO
Barrier: 71 ± 1 kcal/mol
Reaction energy: 13 ± 1 kcal/mol

Reactant: FC1C2=CNN21
Product: F/C=C1/C=[NH+][N-]1
Barrier: 10 ± 1 kcal/mol
Reaction energy: -25 ± 1 kcal/mol

Reactant: FC1C2=CNN21
Product: N=CC1=NC1F
Barrier: 11 ± 1 kcal/mol
Reaction energy: -67 ± 1 kcal/mol

Reactant: BCCC1C=CC1=C
Product: B1CC[C@H]2C=C[C@H]2C1
Barrier: 28 ± 1 kcal/mol
Reaction energy: -26 ± 1 kcal/mol

Reactant: BCCC1C=CC1=C
Product: C=C1[C@@H]2CBCC[C@H]12
Barrier: 37 ± 1 kcal/mol
Reaction energy: -18 ± 1 kcal/mol

Reactant: BCCC1C=CC1=C
Product: BCC/C=C/C=C=C
Barrier: 42 ± 1 kcal/mol
Reaction energy: 7 ± 1 kcal/mol

Reactant: BCCC1C=CC1=C
Product: BCCC1=C[C@H]2C[C@@H]12
Barrier: 82 ± 2 kcal/mol
Reaction energy: 19 ± 1 kcal/mol

Reactant: BCCC1C=CC1=C
Product: BCCC1=CC=C1C
Barrier: 82 ± 2 kcal/mol
Reaction energy: 34 ± 1 kcal/mol

Reactant: C=CCSCBr.NSC=S
Product: NSCSC/C=C/SCBr
Barrier: 33 ± 1 kcal/mol
Reaction energy: -11 ± 1 kcal/mol

Reactant: C=CCSCBr.NSC=S
Product: NSC(=S)CCCSCBr
Barrier: 55 ± 2 kcal/mol
Reaction energy: -27 ± 1 kcal/mol

Reactant: C=CCSCBr.NSC=S
Product: CC(CSCBr)NSC=S
Barrier: 57 ± 1 kcal/mol
Reaction energy: -18 ± 1 kcal/mol

Reactant: C=CCSCBr.NSC=S
Product: NS[C@H]1SCCCS[C@@H]1Br
Barrier: 59 ± 1 kcal/mol
Reaction energy: -30 ± 1 kcal/mol

Reactant: C=CCSCBr.NSC=S
Product: S=CSNCCCSCBr
Barrier: 60 ± 1 kcal/mol
Reaction energy: -16 ± 1 kcal/mol

Reactant: C=CCSCBr.NSC=S
Product: C=C[C@H](SCBr)[C@@H](S)SN
Barrier: 68 ± 1 kcal/mol
Reaction energy: -11 ± 1 kcal/mol

Reactant: CC[C@H](C)[C@](F)(S)Cl
Product: CCC(C)C(F)=S.Cl
Barrier: 40 ± 1 kcal/mol
Reaction energy: 7 ± 1 kcal/mol

Reactant: CC[C@H](C)[C@](F)(S)Cl
Product: CCC(C)C(=S)Cl.F
Barrier: 47 ± 1 kcal/mol
Reaction energy: 6 ± 1 kcal/mol

Reactant: CC[C@H](C)[C@](F)(S)Cl
Product: CCCC.FC(=S)Cl
Barrier: 80 ± 1 kcal/mol
Reaction energy: 21 ± 1 kcal/mol

Reactant: N/C(O)=C1/CC12CS2
Product: N=C(O)C1=C(CS)C1
Barrier: 21 ± 1 kcal/mol
Reaction energy: -2 ± 1 kcal/mol

Reactant: N/C(O)=C1/CC12CS2
Product: N/C(O)=C1/CCC1=S
Barrier: 44 ± 2 kcal/mol
Reaction energy: -38 ± 1 kcal/mol

Reactant: N/C(O)=C1/CC12CS2
Product: N/C(O)=C1C=C/1CS
Barrier: 70 ± 2 kcal/mol
Reaction energy: 22 ± 1 kcal/mol

Reactant: NOCSC=O.O/N=C/C1CO1
Product: NOCS[C@H](O)[C@@H](N=O)[C@@H]1CO1
Barrier: 42 ± 1 kcal/mol
Reaction energy: 8 ± 1 kcal/mol

Reactant: O=C=C1C(=S)C1[SiH3]
Product: O=C=C([SiH3])C=C=S
Barrier: 31 ± 1 kcal/mol
Reaction energy: -21 ± 1 kcal/mol

Reactant: O=C=C1C(=S)C1[SiH3]
Product: O=C=CC([SiH3])=C=S
Barrier: 53 ± 1 kcal/mol
Reaction energy: -20 ± 1 kcal/mol

Reactant: O=C=C1C(=S)C1[SiH3]
Product: O=C=C=C([SiH3])C=S
Barrier: 54 ± 1 kcal/mol
Reaction energy: -4 ± 1 kcal/mol

Reactant: O=C=C1C(=S)C1[SiH3]
Product: O=C1[SiH2]C2C(S)=C12
Barrier: 56 ± 1 kcal/mol
Reaction energy: 21 ± 1 kcal/mol